Partners for N=C=NCO: lowest calculated barriers found (gas phase, electronic energies; relative to separate molecules; from a machine-learned potential, ±0.03 eV)

methylenetrimethylphosphorane: CP(C)(C)(C)OCN=C=N, barrier -0.23 eV, ΔE -0.95 eV
hydrogen sulfide: N/C(S)=N/CO, barrier 1.03 eV, ΔE -0.92 eV
hydrogen fluoride: N/C(F)=N/CO, barrier 1.16 eV, ΔE -0.74 eV
2-methoxybutadiene: C=CC(C)(OC)N(C#N)CO, barrier 1.19 eV, ΔE -0.88 eV
1-methoxybutadiene: COC1C=CCC(=N)N1CO, barrier 1.25 eV, ΔE -1.77 eV
isoprene: C=CC(C)CC(=N)/N=C/O, barrier 1.45 eV, ΔE -1.27 eV
methyl vinyl ether: COCCC(=N)/N=C\O, barrier 1.45 eV, ΔE -1.65 eV
hydroxylamine: NO/C(N)=N\CO, barrier 1.67 eV, ΔE -0.95 eV
vinyl alcohol: CC(O)OCN=C=N, barrier 2.10 eV, ΔE -0.95 eV